Calculated reactions, lowest barriers found (electronic energies, gas phase; relative to separate molecules; products apart, ions in contact; closed-shell steps only)

reactant: Nc1ccc(/C=C\C=O)cc1.O
product: Nc1ccc(CC(O)C=O)cc1
reaction energy: -11 ± 1 kcal/mol
barrier: 61 ± 1 kcal/mol

reactant: O=C/C=C\Oc1ccccc1.c1ccncc1
product: C1=C[C@H]2OC=C[C@H](Oc3ccccc3)[C@H]2C=N1
reaction energy: 6 ± 1 kcal/mol
barrier: 44 ± 1 kcal/mol

reactant: NN.O=C/C=C/Br
product: NNC(Br)/C=C\O
reaction energy: -22 ± 1 kcal/mol
barrier: 14 ± 1 kcal/mol

reactant: NN.O=C/C=C/Br
product: N=[NH2+].[O-]/C=C\CBr
reaction energy: 36 ± 2 kcal/mol
barrier: 41 ± 2 kcal/mol

reactant: NN.O=C/C=C/Br
product: NN[C@H]1[C@@H](O)[C@@H]1Br
reaction energy: 0 ± 1 kcal/mol
barrier: 42 ± 1 kcal/mol

reactant: C#N.COC(=O)CN
product: CO/C(=C/N)OC=N
reaction energy: 19 ± 1 kcal/mol
barrier: 49 ± 1 kcal/mol

reactant: C#N.COC(=O)CN
product: COC(=O)CNC=N
reaction energy: -17 ± 1 kcal/mol
barrier: 54 ± 1 kcal/mol

reactant: C#N.COC(=O)CN
product: CO/C=N\C(=O)CN
reaction energy: 0 ± 1 kcal/mol
barrier: 60 ± 1 kcal/mol

reactant: C#N.COC(=O)CN
product: COC(=O)C(N)C=N
reaction energy: -9 ± 1 kcal/mol
barrier: 85 ± 1 kcal/mol

reactant: C=CC=C.O=C/C=C/Cl
product: O=C[C@H]1CC=CC[C@@H]1Cl
reaction energy: -44 ± 1 kcal/mol
barrier: 18 ± 1 kcal/mol

reactant: C=C=C=C(C)C(=O)O
product: CC#CC1(C)OC1=O
reaction energy: 18 ± 1 kcal/mol
barrier: 62 ± 1 kcal/mol

reactant: C=C=C=C(C)C(=O)O
product: C=C=C=CC.O=C=O
reaction energy: -3 ± 1 kcal/mol
barrier: 69 ± 1 kcal/mol

reactant: BO.CC/C=C\C=O
product: CCCC(BO)C=O
reaction energy: -31 ± 1 kcal/mol
barrier: 13 ± 1 kcal/mol

reactant: BO.CC/C=C\C=O
product: CC/C=C\COBO
reaction energy: -49 ± 1 kcal/mol
barrier: 13 ± 1 kcal/mol

reactant: BO.CC/C=C\C=O
product: BOC(O)/C=C\CC
reaction energy: -7 ± 1 kcal/mol
barrier: 37 ± 1 kcal/mol

reactant: BO.CC/C=C\C=O
product: CC(BO)/C=C\C=O.[H][H]
reaction energy: 3 ± 1 kcal/mol
barrier: 44 ± 1 kcal/mol

reactant: C/C=C(\Cl)C1=CC1
product: CCC(Cl)=C1C=C1
reaction energy: 9 ± 1 kcal/mol
barrier: 66 ± 1 kcal/mol

reactant: C/C=C(\Cl)C1=CC1
product: C=CC(Cl)=C1CC1
reaction energy: -12 ± 1 kcal/mol
barrier: 70 ± 1 kcal/mol

reactant: O=C/C=C\c1ccc(C(F)(F)F)cc1.P
product: O=CC/C=C1/C=CC(C(F)(F)F)=CC1P
reaction energy: 2 ± 1 kcal/mol
barrier: 37 ± 2 kcal/mol

reactant: CS(=O)/C=C/C=O.[SiH4]
product: C[S+]([CH-]CC=O)O[SiH3]
reaction energy: -26 ± 1 kcal/mol
barrier: 36 ± 1 kcal/mol

reactant: CS(=O)/C=C/C=O.[SiH4]
product: CS(=O)C/C=C/O[SiH3]
reaction energy: -44 ± 1 kcal/mol
barrier: 58 ± 1 kcal/mol

reactant: NCOc1ccccc1.O=[O+][O-]
product: NCO[C@]12C=CC=C[C@H]1OOO2
reaction energy: -27 ± 1 kcal/mol
barrier: 14 ± 1 kcal/mol

reactant: NCOc1ccccc1.O=[O+][O-]
product: OOONCOc1ccccc1
reaction energy: -15 ± 1 kcal/mol
barrier: 26 ± 1 kcal/mol

reactant: NCOc1ccccc1.O=[O+][O-]
product: NCOc1cccc(OOO)c1
reaction energy: -45 ± 1 kcal/mol
barrier: 37 ± 2 kcal/mol

reactant: C=C(C)/C=C(\CS)OC
product: CO/C(C=C(C)C)=C\S
reaction energy: -2 ± 1 kcal/mol
barrier: 37 ± 1 kcal/mol

reactant: C=C(C)/C=C(\CS)OC
product: C=C(C)CC1(OC)CS1
reaction energy: -1 ± 1 kcal/mol
barrier: 44 ± 1 kcal/mol

reactant: C=C(C)/C=C(\CS)OC
product: COC1(C=C(C)C)CS1
reaction energy: -1 ± 1 kcal/mol
barrier: 47 ± 1 kcal/mol

reactant: C=C(C)/C=C(\CS)OC
product: C=C(/C=C(/C)CS)OC
reaction energy: -3 ± 1 kcal/mol
barrier: 47 ± 1 kcal/mol